Calculated reaction energies (gas phase, electronic energies; reactants and products apart)

reactant: N/C=C/NO.OCCPS
product: NCC(NO)SPCCO
reaction energy: -21.4 ± 0.7 kcal/mol

reactant: O=CC(Br)C1=CCO1
product: C=CC(=O)C(Br)C=O
reaction energy: -26.1 ± 0.6 kcal/mol

reactant: O=CC(Br)C1=CCO1
product: O[C@H]1[C@H](Br)[C@@]12C=CO2
reaction energy: 24.4 ± 0.6 kcal/mol

reactant: O=CC(Br)C1=CCO1
product: O=CC(Br)=C=CCO
reaction energy: -2.4 ± 0.6 kcal/mol

reactant: COC(C)(O)C1=C(C)N1C
product: C=C=C(NC)C(C)(O)OC
reaction energy: -35.0 ± 0.7 kcal/mol

reactant: COC(C)(O)C1=C(C)N1C
product: C/C(O)=C1/C(C)N1C.C=O
reaction energy: -7.9 ± 0.7 kcal/mol

reactant: COC(C)(O)C1=C(C)N1C
product: CC(=O)C1=C(C)N1C.CO
reaction energy: 8.9 ± 0.7 kcal/mol

reactant: COC(C)(O)C1=C(C)N1C
product: C[NH+]1[C-]2C(C)(O)OCC21C
reaction energy: -15.9 ± 0.7 kcal/mol

reactant: C=C=C(C)SC.NN=C=C=O
product: C=C(C(=C=O)[N-]N)/C(C)=[S+]/C
reaction energy: -13.1 ± 2.2 kcal/mol

reactant: C=C=C(C)SC.NN=C=C=O
product: C=C(N)C(C)(SC)C(=O)C#N
reaction energy: -86.1 ± 0.8 kcal/mol

reactant: C=C=C(C)SC.NN=C=C=O
product: C#CC(C)(SC)C(=O)/C=N/N
reaction energy: -39.7 ± 0.8 kcal/mol